Calculated barriers (gas phase, no zero-point energy; closed-shell steps only; machine-learned potential)

O=C(O)[SiH2]CF

| product | barrier (kJ/mol) | kind |
|---|---|---|
| O[SiH2]CF.[C-]#[O+] | 133 ± 2 | loss of carbon monoxide |
| C[SiH](F)C(=O)O | 214 ± 2 |  |
| OC(O)=[SiH]CF | 263 ± 2 | [1,3] hydrogen shift |
| O=C1O[SiH]1CF.[H][H] | 280 ± 2 | loss of hydrogen |
| C=[SiH]C(=O)O.F | 294 ± 2 | loss of hydrogen fluoride |

CC(C)(C)[Br+]CC(F)F

| product | barrier (kJ/mol) | kind |
|---|---|---|
| CC(C)(C)[Br+]C(C)(F)F | 229 ± 3 |  |
| C[Br+][C-](C)C.[CH2+]C(F)F | 451 ± 12 |  |

CC1CCC(=O)C1=N

| product | barrier (kJ/mol) | kind |
|---|---|---|
| C[C@@H]1CC[C@]2(O)N=C12 | 264 ± 2 |  |
| C[C@@H]1CC[C@@]2(O)N=C12 | 267 ± 2 |  |
| CC(C#N)CC[C]O | 292 ± 2 |  |
| CC1CC=C(O)C1=N | 318 ± 2 | [1,3] hydrogen shift |
| CC(C=N)CC=C=O | 325 ± 2 |  |
| C=CC(C)C(=N)C=O | 350 ± 2 |  |
| C=CCCC(O)=C=N | 355 ± 2 |  |
| CCCCC(=O)C#N | 421 ± 3 |  |